Calculated start, saddle point and product (gas phase, no zero-point energy; ±0.04 eV)

N#Cc1ccc(C#N)cc1.[CH2-]C#N → N#CCC1C=C(C#N)C=C[C-]1C#N (addition)

Start (Å)
C -2.531 1.508 -0.659
N -3.235 2.304 -1.120
C -1.702 0.493 -0.075
C -2.314 -0.680 0.397
C -1.542 -1.667 0.972
C -0.153 -1.483 1.076
C 0.629 -2.523 1.684
N 1.223 -3.384 2.179
C 0.455 -0.325 0.603
C -0.325 0.672 0.021
H -3.384 -0.799 0.307
H -1.993 -2.576 1.342
H 1.519 -0.158 0.682
H 0.168 1.555 -0.356
C 2.387 1.263 -1.932
C 2.625 1.684 -0.634
N 2.721 1.987 0.504
H 2.945 0.404 -2.282
H 2.157 2.023 -2.666

Saddle point (Å), 0.11 eV above the start
C -2.214 1.652 -0.689
N -2.868 2.480 -1.176
C -1.425 0.628 -0.089
C -1.976 -0.653 0.073
C -1.251 -1.658 0.674
C 0.046 -1.357 1.159
C 0.771 -2.376 1.861
N 1.330 -3.217 2.431
C 0.610 -0.112 0.979
C -0.080 0.883 0.250
H -2.987 -0.838 -0.264
H -1.668 -2.643 0.819
H 1.609 0.100 1.333
H 0.302 1.890 0.249
C 1.395 0.853 -1.741
C 2.440 1.461 -1.046
N 3.225 1.977 -0.339
H 1.485 -0.209 -1.931
H 0.906 1.440 -2.507

Product (Å), -0.81 eV from the start
C -2.176 1.706 -0.617
N -2.855 2.592 -0.961
C -1.321 0.663 -0.211
C -1.738 -0.665 -0.204
C -0.949 -1.674 0.333
C 0.180 -1.261 1.105
C 0.776 -2.210 2.003
N 1.249 -2.995 2.714
C 0.642 0.027 1.096
C 0.138 0.961 0.034
H -2.729 -0.900 -0.574
H -1.283 -2.699 0.366
H 1.408 0.346 1.789
H 0.272 1.999 0.343
C 0.928 0.764 -1.295
C 2.339 1.118 -1.170
N 3.445 1.437 -1.045
H 0.843 -0.284 -1.586
H 0.478 1.376 -2.079

Bond lengths, start to saddle to product (Å; atoms in order): C10-C15 3.39, 2.48, 1.56